[R]C(C)=O with phosphaethene (addition): computed barriers for 9 substituents R (electronic energies, gas phase; relative to separate molecules; lowest routes found)

R = difluoromethyl: C=P.CC(=O)C(F)F → C=C(OPC)C(F)F

R,barrier / kJ/mol,reaction energy / kJ/mol
acetyl,94 ± 3,-105 ± 2
4-aminophenyl,97 ± 4,-84 ± 4
oxiranyl,99 ± 3,-90 ± 2
difluoromethyl,100 ± 2,-102 ± 2
chloromethyl,100 ± 2,-98 ± 2
H,103 ± 2,-103 ± 1
2-hydroxyethyl,120 ± 2,-87 ± 2
phenoxy,123 ± 4,-41 ± 4
fluoro,126 ± 2,-37 ± 2